Calculated reactions (gas phase, no zero-point energy; reactants and products apart; closed-shell steps only; machine-learned potential, ±2 kJ/mol)

NCC[SiH3:1].P[C:3]#CC=[CH2:2]>>NCC[SiH2:1][CH2:2]C=C=[CH:3]P
broken Si1-H4; formed Si1-C2, H4-C3
Ea = 160 kJ/mol; ΔE -116 kJ/mol

C=C[C:2]#CP.NCC[SiH3:1]>>C=C[CH:2](C#[PH2])[SiH2:1]CCN
broken Si1-H3; formed Si1-C2, H3-C2
Ea = 197 kJ/mol; ΔE 71 kJ/mol

C=C[C:2]#[C:3]P.NCC[SiH3:1]>>C=C/[C:2]([SiH2:1]CCN)=[CH:3]\P
broken Si1-H4; formed Si1-C2, H4-C3
Ea = 230 kJ/mol; ΔE -164 kJ/mol

---

C/N=C/C(=[NH:1])[CH2:2][CH2:3][OH:4]>>C/N=C/C([NH2:1])=[CH2:2].[CH2:3]=[O:4]
broken C2-C3, O4-H5; formed N1-H5
Ea = 136 kJ/mol; ΔE 84 kJ/mol

C/[N:1]=[CH:2]/C(=N)CC[OH:3]>>C[NH:1][CH:2]1C(=N)CC[O:3]1
broken O3-H4; formed N1-H4, C2-O3
Ea = 231 kJ/mol; ΔE -16 kJ/mol

C/[N:1]=C/C(=N)[CH2:2]CO>>C/[NH+:1]=C/C([NH-])=[CH:2]\CO
broken C2-H3; formed N1-H3
Ea = 241 kJ/mol; ΔE 158 kJ/mol

C/N=C/C(=[NH:1])[CH2:2]CO>>C/N=C/C([NH2:1])=[CH:2]/CO
broken C2-H3; formed N1-H3
Ea = 294 kJ/mol; ΔE 3 kJ/mol

OCCC(/C=N/[CH3:1])=[NH:2]>>OCC/C(=C/N=[CH2:1])[NH2:2]
broken C1-H3; formed N2-H3
Ea = 350 kJ/mol; ΔE 5 kJ/mol

C/N=C/C(=N)[CH2:1][CH2:2][OH:3]>>C/N=C/C(=N)[CH3:1].[CH2:2]=[O:3]
broken C1-C2, O3-H4; formed C1-H4
Ea = 399 kJ/mol; ΔE 81 kJ/mol

---

CC/C(=[CH:1]\N)[NH:2][NH:3][CH2:4]F>>CCC([CH2:1]N)=[NH:2].F[CH:4]=[NH:3]
broken N2-N3, C4-H5; formed C1-H5
Ea = 169 kJ/mol; ΔE -47 kJ/mol

CC/C(=[CH:1]\N)[NH:2][NH:3][CH2:4][F:5]>>CCC([C:1]N)=[NH:2].[FH:5].[NH:3]=[CH2:4]
broken C1-H6, N2-N3, C4-F5; formed F5-H6
Ea = 199 kJ/mol; ΔE 166 kJ/mol

CC/C(=C\N)N[NH:1][CH2:2][F:3]>>CC/C(=C\N)N[N:1]=[CH2:2].[FH:3]
broken N1-H4, C2-F3; formed F3-H4
Ea = 199 kJ/mol; ΔE 43 kJ/mol

CC/C(=[CH:1]\N)[NH:2]NCF>>CC/C([CH2:1]N)=[N:2]\NCF
broken N2-H3; formed C1-H3
Ea = 236 kJ/mol; ΔE -31 kJ/mol

FCNN/C(=C/[NH2:3])[CH2:2][CH3:1]>>FCNNC(C=[NH:3])=[CH2:2].[CH4:1]
broken C1-C2, N3-H4; formed C1-H4
Ea = 299 kJ/mol; ΔE 72 kJ/mol

CC/C(=C\N)[NH:1]N[CH2:2]F>>CC/C(=C\N)[NH2+:1]N[CH-:2]F
broken C2-H3; formed N1-H3
Ea = 304 kJ/mol; ΔE 302 kJ/mol

---

OB(O)O[CH2:1][CH2:2][Cl:3]>>OB(O)O[CH:1]=[CH2:2].[ClH:3]
broken C1-H4, C2-Cl3; formed Cl3-H4
Ea = 251 kJ/mol; ΔE 57 kJ/mol

OB(OC[CH2:2][Cl:3])[OH:1]>>OB1OC[CH2:2][O:1]1.[ClH:3]
broken O1-H4, C2-Cl3; formed O1-C2, Cl3-H4
Ea = 286 kJ/mol; ΔE 81 kJ/mol

OB(O)O[CH2:1][CH2:2][Cl:3]>>OB(O)O[CH:1]([CH3:2])[Cl:3]
broken C1-H4, C2-Cl3; formed C1-Cl3, C2-H4
Ea = 294 kJ/mol; ΔE -22 kJ/mol

OB(O)[O:2][CH2:1][CH2:3]Cl>>Cl[CH:3]=[CH2:1].OB(O)[OH:2]
broken C1-O2, C3-H4; formed O2-H4
Ea = 314 kJ/mol; ΔE 98 kJ/mol

O[B:3](O)[O:2][CH2:1]CCl>>ClC[CH:1]=[O:2].O[BH:3]O
broken C1-H4, O2-B3; formed B3-H4
Ea = 319 kJ/mol; ΔE 212 kJ/mol